Easiest reactions found, calculated (electronic energies, gas phase; relative to separate molecules; from a machine-learned potential, ±3 kJ/mol)

reaction, barrier, reaction energy (kJ/mol)
CC(Cl)c1ccc(N)cc1.Cl>>C[C@H](Cl)[C@@H]1C=C[C@@](N)(Cl)C=C1  129  70
CC(Cl)c1ccc(N)cc1.Cl>>C[C@H](Cl)[C@H]1C=CC(N)=C[C@@H]1Cl  158  62
CC(Cl)c1ccc(N)cc1.Cl>>C[C@H](Cl)C1=CC=C(N)C[C@H]1Cl  158  42
CC(Cl)c1ccc(N)cc1.Cl>>C[C@H](Cl)C1=CC=C(N)[C@@H](Cl)C1  196  45
CC(Cl)c1ccc(N)cc1.Cl>>C[C@H](Cl)[C@]1(Cl)C=CC(N)=CC1  206  65
CC(Cl)c1ccc(N)cc1.Cl>>C[C@H](Cl)[C@@]1(Cl)C=CC(N)=CC1  208  69
CC(Cl)c1ccc(N)cc1.Cl>>C[C@H](Cl)[C@@]1(Cl)C=C[C@@H](N)C=C1  216  90
CC(Cl)c1ccc(N)cc1.Cl>>C[C@H](Cl)C1=C[C@H](Cl)[C@@H](N)C=C1  238  83
CC(Cl)c1ccc(N)cc1.Cl>>C[C@H](Cl)C1=C[C@@H](Cl)[C@H](N)C=C1  241  81